Loss of chloride, calculated reaction energy and barrier (electronic energies, gas phase; products in contact; closed-shell steps only)

reaction energy, barrier in kcal/mol
CCC(Cl)(CNN)C(C)=O>>C/C=C(\C[NH2+]N)C(C)=O.[Cl-]  -2.8 ± 0.7  55.9 ± 0.7
N/C([S-])=N\CCl>>[Cl-].[S-]C1=NC[NH2+]1  -3.6 ± 0.4  26.1 ± 0.4
CN(COCS)C(N)Cl>>C[NH+](C=N)COCS.[Cl-]  38.4 ± 0.6  55.9 ± 0.6
NCC(Cl)Cl>>ClC1C[NH2+]1.[Cl-]  56.1 ± 0.3  56.8 ± 0.4
NC1=N[C@@H](N)CC[C@@H]1Cl>>NC1=CCCC(=[NH2+])N1.[Cl-]  -8.7 ± 0.7  57.8 ± 0.6